Computed reactions, easiest found (gas phase, no zero-point energy; relative to separate molecules; ±0.8 kcal/mol)

# BCC1(Cl)[BH2-][SH+]1.CO/C(F)=N/O

| product | barrier (kcal/mol) | reaction energy (kcal/mol) |
|---|---|---|
| CO/C=[N+](/O)[BH-](F)CC1(Cl)[BH2-][SH+]1 | 30 | -70 |